Computed reactions, easiest found (electronic energies, gas phase; reactants and products apart; ±0.03 eV)

product, reaction energy, barrier (eV)

Start: BC.CP(C)C1=CCC1
CBC1(P(C)C)CCC1	-1.54	-0.22  (addition)
CB[C@H]1CC[C@@H]1P(C)C	-1.56	-0.17  (addition)
B[C@H]1CC[C@]1(C)P(C)C	-1.05	0.61
CBC1=CCC1.CPC	-0.35	1.48